Isomers by computed energy, eV (gas phase, electronic energies; best shapes found; machine-learned potential, ±0.02 eV)

| isomer | energy |
|---|---|
| S=C1CCCSC1 | 0.00 |
| SC1=CSCCC1 | 0.02 |
| CC1CC(=S)CS1 | 0.03 |
| SC1=CCCSC1 | 0.12 |
| S[C@@]12CSC[C@@H]1C2 | 0.43 |
| C=CCC(=S)CS | 0.89 |
| C=C(S)CCC=S | 0.96 |

| isomer | energy |
|---|---|
| CC(C)(N)C(=S)C=O | 0.00 |
| C[C@@]1(N)C[C@@]1(S)C=O | 0.27 |
| CC1(C)N[C@@]12S[C@@H]2O | 0.88 |